Computed reactions, easiest found (gas phase, no zero-point energy; relative to separate molecules; from a machine-learned potential)

reaction, barrier, reaction energy (kcal/mol)
CC(CO)NS.S=CN1CN1 -> CC(CO)[NH+](S)C([S-])N1CN1 | 7.9 ± 0.8 | -0.9 ± 0.8
CCNC1=C(O)CCC(P)=C1 -> CCNC1=CC(P)=CCC1O | 45.5 ± 0.8 | +0.2 ± 0.8
CCNC1=C(O)CCC(P)=C1 -> C=C(P)/C=C(/NCC)C(=C)O | 49.5 ± 0.8 | +24.4 ± 0.8
CCNC1=C(O)CCC(P)=C1 -> CCNC1=CC(P)CC=C1O | 49.7 ± 0.8 | +1.9 ± 0.8
CCNC1=C(O)CCC(P)=C1 -> CCN[C]C1(O)C=C(P)CC1 | 62.9 ± 0.8 | +36.0 ± 0.8
CCNC1=C(O)CCC(P)=C1 -> C/C=[NH+]/[C-]1C=C(P)CCC1O | 85.8 ± 2.1 | +24.6 ± 0.8